Isomers, calculated energies in kcal/mol (electronic energies, gas phase; best shapes found; machine-learned potential)

N=COCC(N)=O  0.0
N/C(CO)=N\C=O  0.7 ± 0.5
N=C(N)COC=O  1.6 ± 0.5
N=C(CO)NC=O  2.1 ± 0.5
NC1(NC=O)CO1  21.7 ± 0.5
NC1(/N=C/O)CO1  31.1 ± 0.5

CC(=O)/C(Cl)=C(\Br)NP  0.0
C[C@]1(Br)O/C(=N\P)[C@@H]1Cl  5.0 ± 0.6
CC(O)(Br)/C(Cl)=C/N=P  10.0 ± 0.6
CC(O)(Br)C(Cl)=C=NP  16.6 ± 0.6

Cc1scnc1CO  0.0
C=C1SCN=C1CO  15.1 ± 0.6
C=C1SCN/C1=C/O  29.3 ± 0.6
C=NC1(CO)SC1=C  47.8 ± 0.6
C=C=C(CO)/N=C\S  53.4 ± 0.6
C=NC1(CO)CC1=S  61.1 ± 0.6

OC1CNCNC1  0.0
C=NCC(O)CN  12.1 ± 0.5
CNCNCC=O  13.4 ± 0.5

CC1=NC12CN2S  0.0
C=C1NC12CN2S  8.3 ± 2.1
CC1=C(CN=S)N1  23.2 ± 2.1
CC12[NH+]=C1CN2[S-]  29.1 ± 2.1

C=C(C)/C(C=O)=C/O  0.0
CC(C)=C(C=O)C=O  1.9 ± 0.3
C/C(=C\C=O)CC=O  3.5 ± 0.3
C=C(C)/C(C=O)=C\O  6.4 ± 0.3
CC1=C(C=O)C(O)C1  15.8 ± 0.3
CC(=C=CO)CC=O  27.0 ± 0.3
CC1=CC(O)/C1=C/O  27.6 ± 0.3

C/C(CC(O)CN)=N\O  0.0
C/C(CC(O)CN)=[NH+]\[O-]  9.9 ± 0.6
C/C(=C/C(O)CN)NO  14.8 ± 0.6

CC/C(N)=C\C=N  0.0
CCC(=N)C1CN1  20.3 ± 0.5
CC[C@]1(N)[C@H]2N[C@H]21  51.2 ± 0.5
CCC(=N)C1[CH-][NH2+]1  66.7 ± 0.5

CO/C=C(\C)C(=O)/C(S)=N/N  0.0
COC1OC(/C(S)=N/N)=C1C  26.7 ± 0.8
CO[C@H]1O/C(=C(/[S-])N=[NH2+])[C@H]1C  28.4 ± 0.8

C[C@]12CCCC[C@H]1CNC2=O  0.0
C[C@]12CCCC[C@@H]1CNC2=O  4.6 ± 0.8
C=C1CCCCC1(C)C(N)=O  11.7 ± 0.8
C=C1CCCCC1(C)C(=N)O  25.8 ± 0.8
C=CCC(C)(C(=C)C)C(N)=O  34.3 ± 0.8
C[C@]12CCCC=C1C[C@@]2(N)O  44.7 ± 0.8